Loss of hydrogen cyanide: 6 computed examples (gas phase, electronic energies; products apart; closed-shell steps only; from a machine-learned potential)

(barrier, reaction energy; kJ/mol)
C=C(C=N)SCCl | C#N.C=CSCCl | 437 ± 2 | 56 ± 2
C=NSC(=O)C(=C)C | C#N.C=C(C)C(O)=S | 329 ± 2 | -21 ± 2
C=CC(C)(N=C)C1=[S+][B-]12CC2 | C#N.C/C=C(/C)C1=[S+][B-]12CC2 | 145 ± 3 | -24 ± 3
C=NC1(Cl)C(=C)CC1=C | C#N.C=C1CC(C)=C1Cl | 187 ± 3 | -11 ± 3
C=NNCC(C)C | C#N.CC(C)CN | 244 ± 2 | -51 ± 2
CN(C#N)/C=C/F | C#N.CN=C=CF | 428 ± 9 | 127 ± 2